[1,5] shift of a group, calculated barrier and reaction energy (electronic energies, gas phase; closed-shell steps only; machine-learned potential, ±0.03 eV)

(barrier, reaction energy; eV)
CC(/C(F)=N/O)=C1/CO1 → CC1=C(F)N(O)CC1=O: 0.94, -1.64
CCC/C(C=S)=N/C(F)S → CCCC(=C\SS)/N=C/F: 1.66, -0.55
CNC#C/C(C)=N\C(O)O → CNC(O)=C=C(C)/N=C/O: 1.89, -0.23
COc1cc(CF)n(C)c1 → COC1=CC(C)(CF)N=C1: 2.47, +0.16
CN=C=CC(=O)B1C=CNO1 → CO/C(=C\C#N)B1C=CNO1: 2.57, -0.56
COC(=O)CC(=O)/C=C/[O-] → CO/C(=C\C=O)CC(=O)[O-]: 2.91, +0.28